Computed reactions, easiest found (gas phase, no zero-point energy; reactants and products apart; closed-shell steps only)

CC1(C)N=CB2OC21
1. C/C=C(C)\N=C/B=O; energy change -45.9 ± 0.6 kcal/mol, barrier 15.7 ± 2.1 kcal/mol
2. CC(C)=COB1C=N1; energy change -22.7 ± 0.6 kcal/mol, barrier 32.4 ± 0.6 kcal/mol
3. CC1(C)[N+]2=C[B-]21C=O; energy change 13.5 ± 0.6 kcal/mol, barrier 49.2 ± 0.6 kcal/mol
4. [C-]#[N+]C(C)(C)C1BO1; energy change -5.7 ± 0.6 kcal/mol, barrier 60.9 ± 0.6 kcal/mol


CC12CCCN(CO1)C2
1. CC1=CCCN(CO)C1; energy change 7.7 ± 0.6 kcal/mol, barrier 67.4 ± 0.6 kcal/mol
2. C=C1CCCN(CO)C1; energy change 10.0 ± 0.6 kcal/mol, barrier 72.1 ± 0.6 kcal/mol
3. [CH2-][N+]12CCCC1(C)OC2; energy change 74.2 ± 0.7 kcal/mol, barrier 82.6 ± 2.1 kcal/mol  ([1,2] shift of a group)
4. CC12[CH-][NH+](CCC1)CO2; energy change 59.8 ± 0.6 kcal/mol, barrier 83.4 ± 0.7 kcal/mol  ([1,2] hydrogen shift)
5. CC1=CN(CO)CCC1; energy change 3.9 ± 0.7 kcal/mol, barrier 83.8 ± 0.6 kcal/mol
6. C=CCC1(C)CNCO1; energy change 13.1 ± 0.6 kcal/mol, barrier 107.5 ± 0.7 kcal/mol
7. CCCN1C=C(C)OC1; energy change 17.9 ± 0.6 kcal/mol, barrier 114.5 ± 0.6 kcal/mol


C[C@@H]1[C@H]([C@@H](C)Cl)C[C@]1(C)N
1. CC1=C[C@@H]([C@@H](C)Cl)[C@H]1C.N; energy change 20.1 ± 0.7 kcal/mol, barrier 73.5 ± 0.7 kcal/mol  (loss of ammonia)
2. CC[C@@H](CC(C)=N)[C@@H](C)Cl; energy change -7.0 ± 0.7 kcal/mol, barrier 87.7 ± 0.7 kcal/mol
3. CC(=N)[C@H](C)[C@@H](C)[C@@H](C)Cl; energy change -8.6 ± 0.7 kcal/mol, barrier 89.2 ± 0.7 kcal/mol
4. C.C[C@@H](Cl)[C@@H]1CC(=N)[C@@H]1C; energy change 16.5 ± 0.7 kcal/mol, barrier 91.4 ± 2.1 kcal/mol  (loss of methane)


C=CC(=O)C(C)[SiH3]
1. C=CC(=[OH+])C(C)[SiH2-]; energy change 37.3 ± 0.5 kcal/mol, barrier 53.1 ± 0.5 kcal/mol  ([1,4] hydrogen shift)
2. CC([SiH3])C1=CCO1; energy change 27.1 ± 0.5 kcal/mol, barrier 55.1 ± 0.5 kcal/mol  (ring closure (ring of 4))
3. C[C@@H]1C[C@@H]([SiH3])C1=O; energy change 0.6 ± 0.5 kcal/mol, barrier 64.3 ± 2.1 kcal/mol
4. C=C=C(O)C(C)[SiH3]; energy change 26.4 ± 0.5 kcal/mol, barrier 69.8 ± 0.5 kcal/mol  ([1,3] hydrogen shift)


O=CC(F)c1ncc[nH]1
1. O[C@@H]1[C@H](F)C12N=CC=N2; energy change 35.1 ± 0.6 kcal/mol, barrier 44.8 ± 0.7 kcal/mol
2. O=CC(F)C1=NCC=N1; energy change 17.4 ± 0.6 kcal/mol, barrier 52.7 ± 0.6 kcal/mol  ([1,5] hydrogen shift)
3. O=CC(F)C1N=CC=N1; energy change 16.9 ± 0.6 kcal/mol, barrier 54.2 ± 0.6 kcal/mol  ([1,5] hydrogen shift)
4. O/C=C(/F)c1ncc[nH]1; energy change -3.2 ± 0.6 kcal/mol, barrier 70.8 ± 0.6 kcal/mol  ([1,3] hydrogen shift)


NC1COCCC1=C=O
1. N=CCOCCC#CO; energy change 42.7 ± 0.6 kcal/mol, barrier 51.9 ± 0.6 kcal/mol
2. O=C1N[C@@H]2COCC[C@H]12; energy change -14.3 ± 0.6 kcal/mol, barrier 67.2 ± 0.6 kcal/mol
3. C=CC(=C=O)C(N)CO; energy change 6.9 ± 0.6 kcal/mol, barrier 81.0 ± 0.6 kcal/mol
4. N.O=C=C1C=COCC1; energy change 9.0 ± 0.6 kcal/mol, barrier 82.1 ± 0.6 kcal/mol  (loss of ammonia)
5. NCC1OCCC1=C=O; energy change 2.7 ± 0.6 kcal/mol, barrier 84.7 ± 0.6 kcal/mol
6. C=C(N)C(=C=O)CCO; energy change 4.3 ± 0.6 kcal/mol, barrier 85.0 ± 0.6 kcal/mol
7. CCC(=C=O)C(N)C=O; energy change 0.5 ± 0.6 kcal/mol, barrier 91.9 ± 2.1 kcal/mol
8. COCCC(=C=O)C=N; energy change 11.3 ± 0.6 kcal/mol, barrier 120.5 ± 0.7 kcal/mol


B/C(C)=C(/C)F.S=C1N=CCN1
1. C=C(F)C1(C)[BH2-][NH+]2CCN=C2S1; energy change -31.2 ± 0.8 kcal/mol, barrier 50.5 ± 2.2 kcal/mol


C=C1C[C@@]2(C)CC2=N[C@@H]1C
1. C=C1C=C(C)C(C)=NC1C; energy change -40.5 ± 0.7 kcal/mol, barrier 71.6 ± 2.1 kcal/mol